Computed reactions, easiest found (gas phase, no zero-point energy; products apart; machine-learned potential, ±2 kJ/mol)

reactant: C=CC(CO)CSC
product: C/C=C/CSC.C=O
reaction energy: 70 kJ/mol
barrier: 189 kJ/mol

reactant: C=CC(CO)CSC
product: CSC[C@@H]1CO[C@H]1C
reaction energy: 23 kJ/mol
barrier: 286 kJ/mol

reactant: C=CC(CO)CSC
product: C=CC(=C)CSC.O
reaction energy: 30 kJ/mol
barrier: 293 kJ/mol

reactant: C=CC(CO)CSC
product: CSCC1CCOC1
reaction energy: -34 kJ/mol
barrier: 319 kJ/mol

reactant: C=CC(CO)CSC
product: C[C@@H]1CSC[C@H]1CO
reaction energy: -85 kJ/mol
barrier: 382 kJ/mol

reactant: C=CC(CO)CSC
product: C=CCCSC.C=O
reaction energy: 85 kJ/mol
barrier: 392 kJ/mol